Computed activation energies (gas phase, no zero-point energy; relative to separate molecules)

{"reactant": "CO/C(Cl)=N/CCO", "reactions_kj_mol": [{"product": "COC1=NCCO1.Cl", "barrier": 152, "error": 2, "type": "loss of hydrogen chloride"}, {"product": "COC1(Cl)NCCO1", "barrier": 239, "error": 2}, {"product": "C=NC(Cl)OC.C=O", "barrier": 270, "error": 2, "type": "loss of formaldehyde"}, {"product": "C=C/N=C(\\Cl)OC.O", "barrier": 295, "error": 2, "type": "loss of water"}]}

* * *

{"reactant": "CN(N)[C@@]1(O)S[C@H]2C[C@@H]1C2", "reactions_kj_mol": [{"product": "CN(N)C(=O)[C@H]1C[C@@H](S)C1", "barrier": 77, "error": 3}, {"product": "CN(N)[C@@](O)(S)[C@H]1C=CC1", "barrier": 308, "error": 9}]}

* * *

{"reactant": "C=NCC(=S)Cl.C[C@@H]1[SiH2][C@@H]1Br", "reactions_kj_mol": [{"product": "C=NCC(=S)[C@H](Br)[C@H](C)[SiH2]Cl", "barrier": 142, "error": 3}]}

* * *

{"reactant": "C=C[C@@H]1[C@H](O)N[Si@]1(C)Cl", "reactions_kj_mol": [{"product": "C/C=C\\[Si](C)(Cl)NC=O", "barrier": 129, "error": 3}, {"product": "C/C=C/[Si](C)(Cl)NC=O", "barrier": 158, "error": 3}]}

* * *

{"reactant": "C/C=C(\\NC)C1=CO1", "reactions_kj_mol": [{"product": "CNC1=C(C=O)C1C", "barrier": 17, "error": 3}]}

* * *

{"reactant": "CCCC(=O)NCO", "reactions_kj_mol": [{"product": "C=O.CCCC(=N)O", "barrier": 131, "error": 2, "type": "loss of formaldehyde"}, {"product": "CCC/C(O)=N\\CO", "barrier": 206, "error": 2, "type": "[1,3] hydrogen shift"}, {"product": "C=NC(=O)CCC.O", "barrier": 255, "error": 2, "type": "loss of water"}, {"product": "C=O.CCCC(N)=O", "barrier": 259, "error": 2, "type": "loss of formaldehyde"}, {"product": "CCCC1(O)NCO1", "barrier": 272, "error": 2}, {"product": "CC/C=C(\\O)NCO", "barrier": 304, "error": 2, "type": "[1,3] hydrogen shift"}, {"product": "CCC.O=C=NCO", "barrier": 375, "error": 2}]}